Addition: 10 computed examples (electronic energies, gas phase; relative to separate molecules; closed-shell steps only)

(barrier, reaction energy; kJ/mol)
BO.COCS(=O)(=O)Cl | COC[SH](=O)(Cl)OBO | 99 ± 3 | +22 ± 3
BO.O=S(=O)(Cl)CO | BOS(=O)(O)(Cl)CO | 176 ± 2 | +160 ± 2
C1=CCC=C1.N#CCCS(=O)(=O)Cl | O=S(=O)(Cl)CC=C=NC1CC=CC1 | 183 ± 4 | +22 ± 4
CS(=O)(=O)Cl.O=CO | CS(=O)(O)(Cl)OC=O | 185 ± 3 | +168 ± 2
BO.O=S(=O)(Cl)CC(F)F | BOS(=O)(O)(Cl)CC(F)F | 218 ± 3 | +192 ± 3
N#CCCS(=O)(=O)Cl.O | N=C(O)CCS(=O)(=O)Cl | 229 ± 3 | -47 ± 3
C=P.O=S(=O)(Cl)Cc1ccco1 | O=S(Cl)(=Cc1ccco1)OCP | 235 ± 4 | +118 ± 4
CP(C)CS(=O)(=O)Cl.c1cc[nH]c1 | CP(CC1C=CCN1)CS(=O)(=O)Cl | 271 ± 4 | +25 ± 4
C=CC=C.COc1ccc(CS(=O)(=O)Cl)cc1 | C=CCCOS(=O)(Cl)=Cc1ccc(OC)cc1 | 288 ± 5 | +133 ± 5
CCO.O=S(=O)(Cl)CCCl | O=S(O)(Cl)(CCO)CCCl | 345 ± 3 | +154 ± 3